Isomers by computed energy, kcal/mol (electronic energies, gas phase; best shapes found; from a machine-learned potential, ±0.7 kcal/mol)

isomer,energy
C[C@H](N)[C@H](C=S)CO,0.0
CC(N)/C(=C/S)CO,1.9
C[C@H](N)[C@H]1COSC1,4.2

isomer,energy
C/C=C(\C)N(C)/C(C)=C\N,0.0
CC/C(C)=[N+](\C)[C-](C)C=N,21.4
C=C([CH-]N)[NH+](C)/C(C)=C/C,64.5

isomer,energy
C[C@H]1CCC[C@@](C)(N)C1,0.0
CC1CCNC(C)(C)C1,5.7
C[C@H]1CC(C)(C)N[C@H]1C,8.5
C=CC(C)CC(C)(C)N,22.1

isomer,energy
CC(=O)/C(C)=C/C1(C)CP1,0.0
C=C(/C=C(\C)C(C)=O)CP,3.0
C=C(/C=C(\C)CP)C(C)=O,3.7
C=C(C(C)=O)[C@H]1C[C@@H]1CP,12.1